Loss of isocyanic acid, calculated (gas phase, electronic energies; closed-shell steps only; ±0.6 kcal/mol)

(barrier; kcal/mol)
C=C(F)C(=C=S)C(=N)O | CC(F)=C=C=S.N=C=O | 44.7
NC(=O)C1C=C(F)C1 | FC1C=CC1.N=C=O | 70.8
NC(=O)C1=CC(CF)C1 | FCC1C=CC1.N=C=O | 79.2
C=C(CBr)C(N)=O | C=CCBr.N=C=O | 81.0
NC(=O)C1C=C(Br)C1 | BrC1=CCC1.N=C=O | 85.9
NC(=O)C1C=C(F)C1 | FC1=CCC1.N=C=O | 88.1